Addition: 6 computed examples (gas phase, electronic energies; relative to separate molecules; closed-shell steps only; from a machine-learned potential, ±0.8 kcal/mol)

(barrier, reaction energy; kcal/mol)
C=COC=C.O=CCC#CO → C=COCCC(=C=O)CC=O: 23, -54
C=CC1=CN1.CCC1[BH2-][NH2+]N1 → C=C[C-]1[NH2+]C1[NH+]1[BH2-]C(CC)N1: 26, -14
C/C=C/P.C=C(Br)CNN → C=C[C@@H](P)[C@@](C)(Br)CNN: 41, -23
CCC(O)N=O.Fc1ncon1 → CC[C@@H](N=O)O[C@]1(F)N=CON1: 51, 0
C=C=CC(C)S.CCOCNS → CCOCN(S)C/C=C\C(C)S: 55, -29
CO/C=C/S.C[C@H](N)[C@@H](C)N → CO[C@@H](CS)[C@@](C)(N)[C@@H](C)N: 84, -23